Easiest reactions found, calculated (gas phase, no zero-point energy; products apart; closed-shell steps only; from a machine-learned potential)

CC1(C)CNCC1=C=S

| product | reaction energy (kJ/mol) | barrier (kJ/mol) | kind |
|---|---|---|---|
| C[C@]12CNC[C@@]1(C=S)C2 | +5 ± 3 | 241 ± 9 |  |
| C=NCC(C=S)=C(C)C | +37 ± 3 | 295 ± 9 |  |
| C=C(C=S)C(C)(C)C=N | +22 ± 3 | 326 ± 3 |  |
| C=NCC(=C=S)C(C)C | +63 ± 3 | 433 ± 3 |  |

C=C(Br)[C@](C)(CN)O[C@@H](C)N

| product | reaction energy (kJ/mol) | barrier (kJ/mol) | kind |
|---|---|---|---|
| C=C(Br)C(C)(O)CN.CC=N | +61 ± 3 | 212 ± 3 |  |
| C=C(Br)C(C)(O)CN.C=CN | +74 ± 3 | 228 ± 3 |  |
| C[C@@H](N)O[C@@]1(C)CNC[C@H]1Br | -44 ± 3 | 434 ± 3 |  |

C=NC#CCOC(C)O

| product | reaction energy (kJ/mol) | barrier (kJ/mol) | kind |
|---|---|---|---|
| C=C=CN=C.CC(=O)O | -71 ± 3 | 171 ± 3 | loss of acetic acid |
| C=NC#CCO.CC=O | +57 ± 3 | 192 ± 3 | loss of acetaldehyde |
| C=C=C(O)N=C.CC=O | +24 ± 3 | 222 ± 3 | loss of acetaldehyde |
| C=N/C=C1\COC(C)O1 | -136 ± 3 | 243 ± 3 |  |
| CN=C=C=COC(C)O | -30 ± 3 | 304 ± 3 | [1,5] hydrogen shift |
| C=NC1=CCOC(C)O1 | -153 ± 3 | 307 ± 3 |  |
| CC1(O)CN=C=CCO1 | -60 ± 3 | 430 ± 3 |  |

C=CSC(C)N(N)C/C=C/N

| product | reaction energy (kJ/mol) | barrier (kJ/mol) | kind |
|---|---|---|---|
| C=C=S.CCN(N)C/C=C/N | +90 ± 3 | 202 ± 3 |  |
| C=CCN.C=CSC(C)N=N | +73 ± 3 | 213 ± 3 |  |
| C=CSC(C)N(N)CCC=N | -8 ± 3 | 286 ± 3 | [1,3] hydrogen shift |